Isomers, calculated energies in kcal/mol (gas phase, no zero-point energy; best shapes found; machine-learned potential)

CPCC/C=N/S < CP1CCC1NS < CPC/C=C/NS < CPCC/C=[NH+]/[S-]
0.0, 0.9 ± 0.5, 5.0 ± 0.5, 6.1 ± 0.5

C=C[C@H]1OC(F)=N[C@@H]1C < C=C(C=O)C(C)/N=C/F < C=C=COC(F)/N=C/C
0.0, 8.0 ± 0.6, 39.9 ± 0.6

CC#C/C=C/C=C\C < C=CC/C=C/C#CC < C=C[C@H]1C[C@@H]1C#CC < C=C=C=CC(C)C=C < C=C[C@@]12C[C@@H]1/C2=C\C
0.0, 6.3 ± 0.3, 13.6 ± 0.3, 18.6 ± 0.3, 24.4 ± 0.3

[O-][N+]1=CCC(/C=C\F)O1 < O=[N+]([O-])[C@H]1C[C@H]1/C=C\F < [O-][N+]1=CC(/C=C\F)CO1
0.0, 1.1 ± 0.6, 1.2 ± 0.6

CC1CC/C(=C/N)C(SP)=N1 < CC1CCC(C=N)=C(SP)N1 ≈ C[C@H]1CC[C@@H](C=N)C(SP)=N1
0.0, 2.4 ± 0.8, 2.4 ± 0.8

C=NC(=C)C(C)NC < CNC(C)C1=NCC1 < C=C1[N-]C[NH+](C)C1C
0.0, 0.3 ± 0.6, 23.0 ± 0.6